Isomers, calculated energies in kcal/mol (gas phase, electronic energies; best shapes found; ±0.6 kcal/mol)

C/C(O)=C/OC(N)=O < CC1=COC(N)(O)O1 < C/C(O)=C/OC(=N)O
0.0, 14.9, 18.5